Isomers by computed energy, kcal/mol (electronic energies, gas phase; best shapes found; ±0.6 kcal/mol)

COCC(=O)CC(C)N < COCC(=O)CCCN < C=C(COC)OC(C)N
0.0, 2.9, 14.7

C[C@@H]1S[C@@H](C#N)N=C1O < CC(=S)C1N=CC(=N)O1 < C=C1S[C@@H](C#N)N[C@@H]1O < CC(=S)C(O)/N=C\C#N < CC(=S)N=C=C/N=C/O < CC(=S)/C(O)=N\C=C=N
0.0, 17.3, 18.6, 28.4, 42.1, 42.5